Calculated relative energies of isomers, eV (gas phase, electronic energies; best shapes found; ±0.02 eV)

isomer,energy
CCC(C)(C)SC=O,0.00
CCC1(C)COCS1,0.35
C/C=C(/C)COCS,1.13
C=C(CC)COCS,1.18

---

isomer,energy
CC/C(C(=O)Cl)=C(\C)CN,0.00
CCC1=C(Cl)O[C@H](N)[C@@H]1C,0.10
CC/C(=C(/O)Cl)C(C)C=N,0.47
C=C(CN)/C(CC)=C(\O)Cl,0.52

---

isomer,energy
C=C/C=C(\N)C(N)OC,0.00
C/C=C\C(=N)C(N)OC,0.09
CO[C@H](N)[C@]1(N)C=CC1,0.68

---

isomer,energy
C=C1O[C@H](C)[C@@]1(C)Br,0.00
C#C[C@](C)(Br)[C@@H](C)O,0.42
CC(=C=CBr)C(C)O,0.43
C[C@H]1OC[C-]2[Br+][C@@]21C,2.12

---

isomer,energy
CCNC(C)NC=O,0.00
C[C@H]1NCC[C@@H](O)N1,0.14
C/C=N/CCC(N)O,0.53
CC(N)NCCC=O,0.62
C/C=N/C(O)CCN,0.66
C[C@H]1NC[CH-][C@@H](O)[NH2+]1,2.99
C[C@@H]1N[C@H](O)[CH-]C[NH2+]1,3.13

---

isomer,energy
N=C(O)C1(F)CCCC[SiH2]1,0.00
C=CCC(F)([SiH2]C)C(N)=O,0.12
C[SiH2][C@]1(F)C[C@@H](C)OC1=N,0.29
C=CC[C@]1(F)[C@H](O)N[Si@H]1C,0.45
C=CCC(F)([SiH2]C)C(=N)O,0.74